Calculated reactions (gas phase, electronic energies; relative to separate molecules; from a machine-learned potential, ±0.7 kcal/mol)

CC#CCC.N#COC(=N)F
  C=C=C(CC)C(=N)OC(=N)F   Ea = 29.9 kcal/mol
  CC=C=C(C)C(N)(F)OC#N   Ea = 32.0 kcal/mol
  C=C=C(CC)/N=C/OC(=N)F   Ea = 39.7 kcal/mol
  CC/C(N=C=O)=C(\C)C(=N)F   Ea = 42.4 kcal/mol
  C/C=C(CC)/N=C(\F)OC#N   Ea = 63.9 kcal/mol

* * *

B/C=C/CC(C)(N)O
  BCC=C.CC(N)=O   Ea = 36.4 kcal/mol
  B/C=C/CC(C)=O.N   Ea = 41.0 kcal/mol
  BCC=C.CC(=N)O   Ea = 42.9 kcal/mol
  B/C=C/CC(C)=N.O   Ea = 53.6 kcal/mol
  B/C=C/CC(=C)N.O   Ea = 58.9 kcal/mol